Easiest computed reactions found for C[Si](C)(C)C1CO1, by partner (gas phase, no zero-point energy; reactants and products apart; closed-shell steps only)

formic acid: C[Si](C)(C)C(CO)OC=O, barrier 134 ± 3 kJ/mol, ΔE -115 ± 3 kJ/mol
hydroxylamine: C[Si](C)(C)C(O)C[NH2+][O-], barrier 188 ± 3 kJ/mol, ΔE -75 ± 3 kJ/mol
cyclopentadiene: C[Si](C)(C)[C@]1([C@@H]2C=CCC2)CO1, barrier 218 ± 9 kJ/mol, ΔE -91 ± 4 kJ/mol
phosphine: C[Si](C)(C)C1CO[PH3]1, barrier 213 ± 3 kJ/mol, ΔE -77 ± 2 kJ/mol
silane: C=C[Si](C)(C)C.O[SiH3], barrier 194 ± 3 kJ/mol, ΔE -219 ± 2 kJ/mol
ethanol: C.CCO[Si](C)(C)C1CO1, barrier 185 ± 3 kJ/mol, ΔE -111 ± 3 kJ/mol